Calculated relative energies of isomers, kJ/mol (electronic energies, gas phase; best shapes found; from a machine-learned potential)

CON=C=C1CCS/C1=N/O  0
CCC(=C=NOC)C(=S)N=O  129 ± 9
CCSC(=C=C=NOC)N=O  179 ± 3

CC1(C)NN=CC1(N)CN  0
C=NNC/C(C)=C(\N)CN  100 ± 3
C=C(C)C(N)(CN)CN=N  100 ± 3
CC1(C)[C@H](N=N)[C@]1(N)CN  116 ± 3

CCC1CC=NNP1  0
CC/C=C/C=N\NP  96 ± 2
CC/C=C/C/N=[NH+]\[PH-]  152 ± 2

CO/N=C/C(C)C(=O)Cl  0
CON1CC(=O)C(Cl)C1  36 ± 3
CON1CC(C(=O)Cl)C1  76 ± 3

CCC(=N)C(F)(CO)PO  0
CC/C(=N\O)C(F)(P)CO  185 ± 3
CC[C@]1(NO)P[C@]1(F)CO  248 ± 3

COCOB(O)O  0
OCOCB(O)O  111 ± 2
COOCB(O)O  364 ± 2

O=C1CO[SiH2]C1  0
OC1=C[SiH2]OC1  18 ± 2
CO[SiH2]C=C=O  37 ± 2
CO/[SiH]=C\C=O  127 ± 2
CO[SiH2]C#CO  169 ± 2
CO[SiH]1CC1=O  186 ± 2

CNc1cc(=O)/c(=N\N)c1=O  0
CNC1=CC(O)=C(N=N)C1=O  61 ± 3
C/N=c1\cc(O)/c(=N\N)c1=O  105 ± 3

C=C(C)[C@@]12C[C@@H]1CCB2F  0
C=C(CF)C1=CCCCB1  181 ± 3
C/C(CF)=C1/BCC=CC1  187 ± 3
C=C1CCB/C1=C(/C)CF  196 ± 3
C=C(CF)[C@]12BCC[C@H]1C2  230 ± 3

C=C(F)C(Cl)=C1CC1  0
FC1=C(Cl)C2(CC2)C1  4 ± 2
CCC1=CC(F)=C1Cl  112 ± 2
FCC1=C(Cl)C12CC2  153 ± 2